Loss of isocyanic acid, calculated (electronic energies, gas phase; products apart; closed-shell steps only; machine-learned potential, ±0.7 kcal/mol)

reaction energy, barrier in kcal/mol
- C=C/C(=N\C[SiH3])OC(N)=O → C=CC(=O)NC[SiH3].N=C=O: 1.1, 15.8
- CC[C@@H](OC#N)O[C@H](C)CS → C/C=C/OC(C)CS.N=C=O: -1.2, 26.1
- C/C=C(/C)C(Cl)N=C=O → C=C/C(C)=C/Cl.N=C=O: 13.2, 57.1
- CNN1CC1OC(N)=O → CNN1CC1O.N=C=O: 22.3, 57.3
- C/C=C(/C)C(Cl)N=C=O → C=C/C(C)=C\Cl.N=C=O: 13.5, 66.9
- NC(=O)P1C[C@@H]2C[C@H]1S2 → C1P[C@H]2C[C@@H]1S2.N=C=O: 18.0, 77.1
- CO/C=C(\OC)C(N)=O → CO/C=C\OC.N=C=O: 21.6, 93.5